Computed reactions and their energies (gas phase, no zero-point energy; reactants and products apart; closed-shell steps only; ±2 kJ/mol)

reactant: C[C:2](F)=[C:3]=[S:4].NC1C[CH2:1]CP1
product: C[C@@:2]1(F)[C@@H:3]([C@H:1]2CP[C@@H](N)C2)[S:4]1
bonds: broken C1-H5; formed C1-C3, H5-C3, C2-S4
reaction energy: -157 kJ/mol

reactant: C=C(C[OH:1])[C:2](F)=[NH:3]
product: C=C1C[O:1][C:2]1(F)[NH2:3]
bonds: broken O1-H4; formed O1-C2, N3-H4
reaction energy: 44 kJ/mol

reactant: N=C(F)[C:2](C[OH:3])=[CH2:1]
product: N=C(F)[C:2]1([CH3:1])C[O:3]1
bonds: broken O3-H4; formed C1-H4, C2-O3
reaction energy: 38 kJ/mol

reactant: OC[C:2](C(F)=[NH:3])=[CH2:1]
product: OC[C:2]1([CH3:1])C(F)=[N:3]1
bonds: broken N3-H4; formed C1-H4, C2-N3
reaction energy: 128 kJ/mol

reactant: C=[C:1](C(=N)F)[CH2:2][OH:3]
product: C=[CH:1]C(=N)F.[CH2:2]=[O:3]
bonds: broken C1-C2, O3-H4; formed C1-H4
reaction energy: 78 kJ/mol

reactant: C=[C:1](CO)[C:2](F)=[NH:3]
product: C=[CH:1]CO.F[C:2]#[N:3]
bonds: broken C1-C2, N3-H4; formed C1-H4
reaction energy: 162 kJ/mol

reactant: FC(C(C[OH:2])=[CH2:1])=[NH:3]
product: FC(=C1C[O:2][CH2:1]1)[NH2:3]
bonds: broken O2-H4; formed C1-O2, N3-H4
reaction energy: 104 kJ/mol